Isomers, calculated energies in kcal/mol (gas phase, no zero-point energy; best shapes found; machine-learned potential, ±0.6 kcal/mol)

CC(=O)N/C=C/c1ccccc1  0.0
CC(=O)/N=C\Cc1ccccc1  10.1
C/C(O)=N\C=C\c1ccccc1  11.9

---

C[C@@H]1C[C@@H](F)C(=S)O1  0.0
C[C@@H]1CC(=S)[C@H](F)O1  5.8
C[C@@H]1C=C[C@](F)(S)O1  7.2
CC1CC(S)=C(F)O1  10.4
C[C@@H]1C[C@@H]2S[C@]2(F)O1  10.8
C[C@@H]1C[C@](F)(C=S)O1  23.0
C[C@@H]1C[C@H](C(F)=S)O1  25.7